Computed reactions, easiest found (gas phase, no zero-point energy; products apart)

Reactions of C=C(O)/C(=C\C)C(F)OC
1. C=C/C(=C(\C)O)C(F)OC; reaction energy -15 ± 3 kJ/mol   barrier 157 ± 3 kJ/mol  ([1,5] hydrogen shift)
2. C=C(O)/C(=C\F)CC.C=O; reaction energy 75 ± 3 kJ/mol   barrier 239 ± 3 kJ/mol  (loss of formaldehyde)
3. C/C=C1/[C@@H](F)OC[C@]1(C)O; reaction energy -75 ± 3 kJ/mol   barrier 285 ± 9 kJ/mol
4. C=C1O[C@@]1(CC)[C@H](F)OC; reaction energy 82 ± 3 kJ/mol   barrier 315 ± 3 kJ/mol
5. C=C/C(=C\F)C(=C)O.CO; reaction energy 98 ± 3 kJ/mol   barrier 358 ± 3 kJ/mol  (loss of methanol)
6. C#C/C(=C\C)C(F)OC.O; reaction energy 114 ± 3 kJ/mol   barrier 363 ± 3 kJ/mol  (loss of water)

---

Reactions of COCC1OCN1C
1. C/N=C/COC.C=O; reaction energy 18 ± 2 kJ/mol   barrier 165 ± 2 kJ/mol  (retro-[2+2] cycloaddition)
2. C=NC.COCC=O; reaction energy 9 ± 2 kJ/mol   barrier 168 ± 2 kJ/mol  (retro-[2+2] cycloaddition)
3. CNCO/C=C/OC; reaction energy -21 ± 2 kJ/mol   barrier 302 ± 2 kJ/mol